Calculated barriers (electronic energies, gas phase; relative to separate molecules; closed-shell steps only; machine-learned potential)

CC(=N)ON.CNC(C)CS
1. CN[C@H](C)CS[C@](C)(N)ON; barrier 163 ± 3 kJ/mol
2. C[C@H](CS)N(C)[C@](C)(N)ON; barrier 176 ± 3 kJ/mol

---

C=C(C)CN(C)C=O
1. C=C(C)CO/C=N/C; barrier 239 ± 2 kJ/mol
2. C=C(C)CO/C=N\C; barrier 257 ± 2 kJ/mol
3. C=C1CC(O)N(C)C1; barrier 259 ± 2 kJ/mol
4. C=C(C)C.C=NC=O; barrier 275 ± 2 kJ/mol
5. C=C(C)C.CN=C=O; barrier 295 ± 2 kJ/mol
6. CC1=CC(O)N(C)C1; barrier 336 ± 3 kJ/mol
7. C=C1COCN(C)C1; barrier 345 ± 2 kJ/mol
8. C=C(C)/C=N\C.C=O; barrier 387 ± 2 kJ/mol
9. C=NCC(=C)C.C=O; barrier 391 ± 2 kJ/mol

---

CN(C=O)CCCO
1. C=CCN(C)C=O.O; barrier 305 ± 2 kJ/mol
2. C/N=C\O.C=CCO; barrier 308 ± 2 kJ/mol
3. CNCCCO.[C-]#[O+]; barrier 355 ± 2 kJ/mol
4. CN1CC[C@H](O)[C@H]1O; barrier 361 ± 2 kJ/mol
5. C=CCO.CNC=O; barrier 366 ± 2 kJ/mol
6. C/N=C/CCO.C=O; barrier 372 ± 2 kJ/mol
7. C/N=C\CCO.C=O; barrier 376 ± 2 kJ/mol
8. C=O.CCN(C)C=O; barrier 396 ± 2 kJ/mol
9. C=NCCCO.C=O; barrier 399 ± 2 kJ/mol

---

O=c1ccn(C(F)(F)F)cc1
1. OC1=C=CN(C(F)(F)F)C=C1; barrier 264 ± 3 kJ/mol
2. C#C.O=C=C/C=N/C(F)(F)F; barrier 383 ± 3 kJ/mol
3. C=CN(C=C=C=O)C(F)(F)F; barrier 517 ± 9 kJ/mol

---

O=C1S[C@H]2COC=C[C@@H]12
1. C1=CCOC=C1.O=C=S; barrier 207 ± 3 kJ/mol
2. C=CSC(=O)/C=C\C=O; barrier 211 ± 3 kJ/mol
3. C=CSC(=O)/C=C/C=O; barrier 237 ± 3 kJ/mol
4. O=C=C/C=C\OCC=S; barrier 238 ± 3 kJ/mol
5. OC1=C2C=COCC2S1; barrier 366 ± 3 kJ/mol
6. OC(=S)C1C=COC=C1; barrier 373 ± 9 kJ/mol
7. O=CC1C=COCC1=S; barrier 412 ± 3 kJ/mol

---

CCCC(=O)C(=S)Cl
1. CC/C=C(\[O-])C(=[SH+])Cl; barrier 232 ± 9 kJ/mol
2. C[C@H]1CC(=O)[C@]1(S)Cl; barrier 242 ± 9 kJ/mol
3. CC[C@H]1S[C@@H](Cl)C1=O; barrier 297 ± 9 kJ/mol
4. CC/C=C(\O)C(=S)Cl; barrier 305 ± 2 kJ/mol

---

N=C/C=C\CN.Oc1ccno1
1. N=CC[C@H](CN)[C@@H]1C=NOC1=O; barrier 119 ± 4 kJ/mol

---

C[C@H]1CCC(=O)[C@H](C)O1
1. C=CCCC(=O)C(C)O; barrier 281 ± 2 kJ/mol
2. C[C@H]1CC=C(O)[C@H](C)O1; barrier 287 ± 2 kJ/mol
3. C/C=C(\O)CCC(C)=O; barrier 292 ± 2 kJ/mol
4. C=CC(=O)CCC(C)O; barrier 300 ± 2 kJ/mol
5. CC1=C(O)CCC(C)O1; barrier 306 ± 2 kJ/mol
6. C/C=C\CC(=O)C(C)O; barrier 332 ± 2 kJ/mol
7. C=C[C@H](C)O[C@@H](C)C=O; barrier 344 ± 2 kJ/mol

---

Cc1ccc(CN(C)C=O)cc1
1. C=C1C=CC(C)=CC1O/C=N/C; barrier 294 ± 4 kJ/mol
2. C=C1C=CC(C)=CC1.C=NC=O; barrier 326 ± 4 kJ/mol
3. C=C1C=CC(C)=CC1.CN=C=O; barrier 374 ± 4 kJ/mol

---

CCCNOCN
1. C=N.CCCNO; barrier 263 ± 2 kJ/mol
2. CCC=N.NCO; barrier 268 ± 2 kJ/mol
3. C=CC.NCON; barrier 334 ± 2 kJ/mol
4. CCNCOCN; barrier 364 ± 2 kJ/mol

---

CS(=O)(=O)n1ccc(=O)cc1
1. C=S(=O)(O)n1ccc(=O)cc1; barrier 290 ± 3 kJ/mol

---

C=C[C@H](C)[C@@H](O)N(C)N
1. C/C=C/C.CN(N)C=O; barrier 177 ± 3 kJ/mol
2. C[C@H]1[C@H](C)O[C@H]1N(C)N; barrier 291 ± 3 kJ/mol
3. C=C[C@H](C)[C@@H](O)N=C.N; barrier 314 ± 3 kJ/mol
4. C=CC(C)C=O.CNN; barrier 335 ± 3 kJ/mol
5. C[C@H]1[C@H](C)CN(N)[C@@H]1O; barrier 383 ± 3 kJ/mol